Isomers by computed energy, kcal/mol (gas phase, electronic energies; best shapes found; ±0.4 kcal/mol)

| isomer | energy |
|---|---|
| CCSC/C(C)=N\N | 0.0 |
| C=C(CSCC)NN | 9.2 |
| CCSC/C(C)=[NH+]/[NH-] | 21.1 |

---

| isomer | energy |
|---|---|
| CCC=C=CC(C)=O | 0.0 |
| CCC#C/C=C(/C)O | 4.3 |
| C=C(O)C=C=CCC | 11.1 |